Lowest calculated barriers found (gas phase, electronic energies; reactants and products apart; closed-shell steps only; from a machine-learned potential)

**N=C1COC1.OC1CCNN1**
  NC1(OC2CCNN2)COC1   activation energy 1.93 ± 0.03 eV   reaction energy -0.62 ± 0.03 eV  (addition)
  COCC(=N)N1CCC(O)N1   activation energy 2.31 ± 0.03 eV   reaction energy -1.33 ± 0.03 eV


**C=NN(OC=O)C(=C)CC**
  C=N/N=C(/C)CC.O=C=O   activation energy 1.09 ± 0.03 eV   reaction energy -2.67 ± 0.03 eV  (loss of carbon dioxide)
  C=N/N=C(\C)CC.O=C=O   activation energy 1.26 ± 0.03 eV   reaction energy -2.66 ± 0.03 eV  (loss of carbon dioxide)
  C=C(CC)/N=N/COC=O   activation energy 1.43 ± 0.03 eV   reaction energy -1.47 ± 0.03 eV  ([3,3] sigmatropic shift)
  C=N/N=C(\CC)COC=O   activation energy 1.46 ± 0.03 eV   reaction energy -1.70 ± 0.03 eV  ([3,3] sigmatropic shift)
  C=C(CC)/N=N/C.O=C=O   activation energy 1.50 ± 0.03 eV   reaction energy -2.32 ± 0.03 eV  (loss of carbon dioxide)
  C#CCC.C/N=N/OC=O   activation energy 2.67 ± 0.03 eV   reaction energy 1.10 ± 0.03 eV


**CCC(C)C(=S)C(C)=O**
  C=CCC.CC(=O)C=S   activation energy 2.85 ± 0.03 eV   reaction energy 1.30 ± 0.03 eV
  C=C(O)C(=S)C(C)CC   activation energy 3.01 ± 0.03 eV   reaction energy 0.20 ± 0.03 eV  ([1,3] hydrogen shift)
  C/C(O)=C1\SCCC1C   activation energy 3.36 ± 0.03 eV   reaction energy -0.26 ± 0.03 eV


**CC(C)(O)C(C)(S)N=O**
  CC(C)(O)C(C)([S-])[NH+]=O   activation energy 1.18 ± 0.03 eV   reaction energy 0.34 ± 0.03 eV  ([1,3] hydrogen shift)
  C/C(S)=N\O.CC(C)=O   activation energy 1.22 ± 0.03 eV   reaction energy -0.24 ± 0.03 eV  (loss of acetone)
  CC(C)(O)C1(C)SN1O   activation energy 1.83 ± 0.09 eV   reaction energy 0.17 ± 0.03 eV
  CC(SN=O)C(C)(C)O   activation energy 2.64 ± 0.03 eV   reaction energy -0.12 ± 0.03 eV
  C=C(C)C(C)(S)N=O.O   activation energy 3.17 ± 0.03 eV   reaction energy 0.77 ± 0.03 eV  (loss of water)


**C=C(S)/C=C\C.CC(C)CBr**
  CC/C=C(/S)CCC(C)CBr   activation energy 2.61 ± 0.09 eV   reaction energy -0.97 ± 0.03 eV  (addition)


**BC1=NOCC(B)=C1CN**
  BC(=C)/C(CN)=C(/B)N=O   activation energy 1.29 ± 0.03 eV   reaction energy 1.25 ± 0.03 eV  (ring opening)


**C[BH-](C)[O+](C)CC(C)=O**
  C.CB(C)OCC(C)=O   activation energy 2.60 ± 0.03 eV   reaction energy -2.01 ± 0.03 eV  (loss of methane)
  CC(C)=O.COB(C)C   activation energy 2.92 ± 0.03 eV   reaction energy -1.88 ± 0.03 eV  (loss of acetone)


**CN(C)C1COOO1**
  [CH]N(C)C(CO)OO   activation energy 1.93 ± 0.09 eV   reaction energy -0.57 ± 0.03 eV